Calculated reaction energies (gas phase, no zero-point energy; reactants and products apart; closed-shell steps only; ±0.6 kcal/mol)

product, reaction energy (kcal/mol)

# CBC.N#CCCl
CB(C)/N=C\CCl	-40  (addition)
CB/N=C(/C)CCl	-36
CB(C)C(=N)CCl	-19  (addition)
CB(C)C(Cl)C#N.[H][H]	-1
CB(C)N=C=CCl.[H][H]	2
C.CBC(Cl)C#N	-5
CBCC(=N)CCl	-12  (addition)

# C#CC1(C=C)NCCB1C
C#CC(C=C)(N=C)B(C)C	13

# C=P.N#Cc1ccco1
N#C[C@@]12C=C[C@@H](O1)PC2	-17  ([4+2] cycloaddition)
N#C[C@@]12C=C[C@@H](CP1)O2	-18  ([4+2] cycloaddition)
C1=NPCC2C=COC=12	18  ([4+2] cycloaddition)
C=PC(=N)c1ccco1	-13  (addition)
C1=NCPC2C=COC=12	25  ([4+2] cycloaddition)
C=P[C@@H]1C=C[C@@H](C#N)O1	-2  (addition)
C=PC1(C#N)CC=CO1	-6  (addition)
C=P[C@@H]1C=CO[C@H]1C#N	-5  (addition)

# CN[C@@H](F)C1=C[C@H](N)O[C@H]1C
CN/C=C1\[C@H](C)O[C@@H](N)[C@@H]1F	4  ([1,3] shift of a group)
CN[C@@H](F)/C(=C/C=N)[C@H](C)O	13
CN[C@@H](F)[C@H]1[C@@H]2N[C@@H]2O[C@H]1C	19
CN/C(F)=C1/C=COC1C.N	19  (loss of ammonia)
CN[C@@H](F)C1=C[C@H](N)[OH+][C-]1C	72  ([1,2] hydrogen shift)
C/N=C\F.C[C@H]1C=C[C@H](N)O1	21
C=C([C@H](F)NC)[C@H](C)OC=N	10

# CCC#N.Oc1ccccc1
CCC(=N)C1C=CC=CC1=O	14  (addition)
CCC1=N[C@@H]2C=C[C@H]1C(O)=C2	26  ([4+2] cycloaddition)
CCC1=N[C@H]2C=C[C@]1(O)C=C2	29  ([4+2] cycloaddition)
CCC1=N[C@@H]2C=C[C@H]1C=C2O	26  ([4+2] cycloaddition)
CC/C=N/C1C=CC=CC1=O	22  (addition)
CC=C=NC1C=C(O)C=CC1	41  (addition)
N#CCCC1C=CCC(O)=C1	10  (addition)

# CC1(C)CCC(=O)OC1
CC1(C)CC=C(O)OC1	17  ([1,3] hydrogen shift)
CC(C)(C=O)CCC=O	20
CC(C)(CO)CC=C=O	31
CC1(C)CCC1.O=C=O	4  (loss of carbon dioxide)

# CCC/N=C(/N)N(C)S
CCCN=C=N.CNS	20

# CC12OC=C1OC2=O
CC1=C(C=O)OC1=O	-57  (ring opening)
CC(=C=O)OC=C=O	-24